Calculated reactions, lowest barriers found (gas phase, no zero-point energy; products apart; closed-shell steps only)

CC1=C(C(=O)C#N)NN1F
  C/C(=N\F)C(=N)C(=O)C#N   ΔE -145 ± 3 kJ/mol, activation energy 63 ± 3 kJ/mol
  CC1=N[NH+](F)/C1=C(\[O-])C#N   ΔE 66 ± 3 kJ/mol, activation energy 193 ± 3 kJ/mol
  CC1=N[NH+](F)/C1=C(/[O-])C#N   ΔE 74 ± 3 kJ/mol, activation energy 201 ± 3 kJ/mol

---

S=C[C@@]12C[C@@H]1C2
  C1=C2CC2CS1   ΔE 14 ± 2 kJ/mol, activation energy 151 ± 2 kJ/mol
  C=CC(=C)C=S   ΔE -90 ± 2 kJ/mol, activation energy 152 ± 2 kJ/mol
  C=CCC1=CS1   ΔE 48 ± 2 kJ/mol, activation energy 162 ± 2 kJ/mol
  S/C=C1\C=CC1   ΔE -42 ± 2 kJ/mol, activation energy 210 ± 9 kJ/mol

---

O=C=C=C1OC(=S)[C@H]2[C@H](S)[C@@H]12
  O=C=C=C1OC(S)=CC1C=S   ΔE 23 ± 3 kJ/mol, activation energy 223 ± 3 kJ/mol
  O=C=CC1=CC(C=S)C(=S)O1   ΔE -63 ± 3 kJ/mol, activation energy 232 ± 3 kJ/mol
  O=C=C1SC2=CC(S)C=C1O2   ΔE 202 ± 3 kJ/mol, activation energy 259 ± 3 kJ/mol
  O=C=C=C1CC(C=S)C(=S)O1   ΔE -23 ± 3 kJ/mol, activation energy 270 ± 3 kJ/mol
  O=C=C=C1OC(=S)CC1C=S   ΔE -20 ± 3 kJ/mol, activation energy 271 ± 4 kJ/mol

---

CC(C)(C#CCl)CN
  C=N.CC(C)=C=CCl   ΔE 68 ± 2 kJ/mol, activation energy 202 ± 2 kJ/mol
  CC(C)=C=C(Cl)CN   ΔE -40 ± 2 kJ/mol, activation energy 272 ± 2 kJ/mol
  CC(C)(N)CC#CCl   ΔE -13 ± 2 kJ/mol, activation energy 385 ± 3 kJ/mol
  C#CCl.C=C(C)CN   ΔE 118 ± 2 kJ/mol, activation energy 418 ± 2 kJ/mol

---

N#CN1CC(F)(Cl)C1
  FC1(Cl)CC2=NN2C1   ΔE 168 ± 2 kJ/mol, activation energy 283 ± 9 kJ/mol
  Cl.N#CN1C=C(F)C1   ΔE 116 ± 2 kJ/mol, activation energy 301 ± 2 kJ/mol
  F.N#CN1C=C(Cl)C1   ΔE 85 ± 2 kJ/mol, activation energy 306 ± 2 kJ/mol
  N#CN1CC1(Cl)CF   ΔE 38 ± 2 kJ/mol, activation energy 347 ± 2 kJ/mol
  N#CN1C[C@H](F)[C@@H]1Cl   ΔE 3 ± 2 kJ/mol, activation energy 380 ± 2 kJ/mol

---

O=C=NC1CCCCC1
  C1=CCCCC1.N#CO   ΔE 185 ± 3 kJ/mol, activation energy 254 ± 3 kJ/mol
  C1=CCCCC1.N=C=O   ΔE 81 ± 3 kJ/mol, activation energy 294 ± 3 kJ/mol
  C=CCCC/C=N\C=O   ΔE 171 ± 3 kJ/mol, activation energy 308 ± 3 kJ/mol
  OC1=N[C@H]2CCC[C@@H]1C2   ΔE 23 ± 3 kJ/mol, activation energy 347 ± 3 kJ/mol
  O=CN1[C@H]2CCCC[C@H]21   ΔE 132 ± 3 kJ/mol, activation energy 356 ± 3 kJ/mol
  O=CN1[C@H]2CCC[C@@H]1C2   ΔE 107 ± 3 kJ/mol, activation energy 390 ± 9 kJ/mol
  O=C1N[C@H]2CCC[C@@H]1C2   ΔE -32 ± 3 kJ/mol, activation energy 412 ± 3 kJ/mol

---

CC1=C(N)C(O)CCO1
  C=C.CC(=O)/C(N)=C/O   ΔE 79 ± 3 kJ/mol, activation energy 205 ± 3 kJ/mol
  C[C@H]1OCC[C@@H]2O[C@]12N   ΔE 54 ± 3 kJ/mol, activation energy 251 ± 3 kJ/mol
  C=CC(O)/C(N)=C(/C)O   ΔE 64 ± 3 kJ/mol, activation energy 340 ± 3 kJ/mol
  C/C(=C\N)OCCC=O   ΔE 72 ± 3 kJ/mol, activation energy 419 ± 3 kJ/mol
  CC(=C=N)OCC[CH-][OH2+]   ΔE 482 ± 3 kJ/mol, activation energy 529 ± 3 kJ/mol

---

CN[C@](O)(CP)[C@@H](C)O
  CC(O)C(=O)CP.CN   ΔE 42 ± 3 kJ/mol, activation energy 149 ± 3 kJ/mol
  C/N=C(\CP)C(C)O.O   ΔE 36 ± 3 kJ/mol, activation energy 209 ± 3 kJ/mol
  CC(O)/C(O)=C/P.CN   ΔE 77 ± 3 kJ/mol, activation energy 238 ± 3 kJ/mol
  CNC(=O)C(C)O.CP   ΔE -24 ± 3 kJ/mol, activation energy 265 ± 3 kJ/mol
  C=CC(O)(CP)NC.O   ΔE 73 ± 3 kJ/mol, activation energy 310 ± 3 kJ/mol